Lowest calculated barriers found (electronic energies, gas phase; relative to separate molecules; from a machine-learned potential)

# C1=CCC=C1.CC(=O)NC1=CCC1

| product | barrier (kcal/mol) | reaction energy (kcal/mol) |
|---|---|---|
| CC(O)(NC1=CCC1)C1C=CC=C1 | 33.7 ± 0.9 | 1.9 ± 0.9 |
| CC(=O)/N=C1\CC[C@@H]1[C@@H]1C=CCC1 | 33.7 ± 0.9 | -19.1 ± 0.9 |
| CC(=O)N[C@@H]1CC[C@H]1C1C=CC=C1 | 34.8 ± 0.9 | -25.8 ± 0.9 |
| CC(=O)NC1=CC[C@@H]1[C@@H]1C=CCC1 | 50.9 ± 2.2 | -20.8 ± 0.9 |
| O=C(CC1C=CCC1)NC1=CCC1 | 54.3 ± 0.9 | -18.5 ± 0.9 |
| CC(=O)N(C1=CCC1)C1CC=CC1 | 62.0 ± 0.9 | -12.8 ± 0.9 |

# C1=CCC=C1.C=C(C)C1=CCC1

| product | barrier (kcal/mol) | reaction energy (kcal/mol) |
|---|---|---|
| C[C@@]1(C2=CCC2)C[C@H]2C=C[C@@H]1C2 | 20.1 ± 0.5 | -22.4 ± 0.5 |
| CC1=C2CC[C@@H]2[C@H]2CC=C[C@H]2C1 | 23.0 ± 0.5 | -35.8 ± 0.5 |

# C#CC1=CCC1.C1=CCC=C1

| product | barrier (kcal/mol) | reaction energy (kcal/mol) |
|---|---|---|
| C1=C[C@@H]2CC=C[C@@H]2[C@H]2CCC=12 | 27.5 ± 0.5 | -13.5 ± 0.5 |
| C1=C[C@@H]2C=CC[C@@H]2[C@@H]2CCC=12 | 32.6 ± 0.5 | -14.8 ± 0.5 |
| C#C[C@@H]1CC[C@H]1C1C=CC=C1 | 34.2 ± 0.5 | -25.9 ± 0.4 |
| C#CC1(C2C=CC=C2)CCC1 | 41.6 ± 2.1 | -25.0 ± 0.4 |

# C1=CCC=C1.NCC1=CCC1

| product | barrier (kcal/mol) | reaction energy (kcal/mol) |
|---|---|---|
| NC[C@@]12CC[C@@H]1[C@H]1C=C[C@@H]2C1 | 19.3 ± 0.8 | -32.4 ± 0.8 |
| NC[C@@H]1CC[C@H]1C1C=CC=C1 | 31.9 ± 0.8 | -26.0 ± 0.8 |
| NCC1=CC[C@@H]1[C@@H]1C=CCC1 | 37.2 ± 0.8 | -20.8 ± 0.8 |